[R]C(Br)CCC#CC (loss of hydrogen bromide): computed barriers against R (gas phase, no zero-point energy; closed-shell steps only; lowest routes found; ±0.7 kcal/mol)

R = cyclopropyl: CC#CCCC(Br)C1CC1 → Br.CC#CC/C=C/C1CC1

barrier, kcal/mol
CC#CCCC(Br)C1CC1 → Br.CC#CC/C=C/C1CC1: 48
C#CC(Br)CCC#CC → Br.C#C/C=C/CC#CC: 55
CC#CCC[C@H](Br)[C@H]1CO1 → Br.CC#CC/C=C/C1CO1: 56
CC#CCCC(Br)C(C)=O → Br.CC#CC/C=C/C(C)=O: 57
CC#CCCC(Br)C=O → Br.CC#CC/C=C/C=O: 59
CC#CCCCBr → Br.C=CCC#CC: 61